Lowest calculated barriers found (gas phase, electronic energies; products apart; closed-shell steps only)

Reactions of C=C[C@@H]1C=CC[C@@H]1SC
- CS[C@H]1C=C[C@H]2[C@@H](C)[C@H]21: activation energy 2.15 ± 0.03 eV; ΔE +0.24 ± 0.03 eV
- C#C.CSC1C=CCC1: activation energy 3.32 ± 0.03 eV; ΔE +1.63 ± 0.03 eV
- C[C@@H]1CS[C@H]2CC=C[C@@H]12: activation energy 3.77 ± 0.03 eV; ΔE -0.97 ± 0.03 eV

Reactions of COCC(C)(F)C=O
- CO/C=C(/C)C=O.F: activation energy 2.69 ± 0.02 eV; ΔE +0.30 ± 0.02 eV
- C=C(C=O)COC.F: activation energy 2.72 ± 0.02 eV; ΔE +0.50 ± 0.02 eV
- COC[C@@]1(C)O[C@H]1F: activation energy 2.84 ± 0.02 eV; ΔE +0.68 ± 0.02 eV
- C=O.CO/C=C(\C)F: activation energy 3.32 ± 0.02 eV; ΔE +1.36 ± 0.02 eV
- COCC(C)=C=O.F: activation energy 3.33 ± 0.02 eV; ΔE +0.59 ± 0.02 eV
- CC1(F)COCC1=O.[H][H]: activation energy 3.67 ± 0.02 eV; ΔE +0.67 ± 0.03 eV
- C=C(F)COC.C=O: activation energy 3.83 ± 0.03 eV; ΔE +1.42 ± 0.02 eV

Reactions of C=C(F)C(=C)C(C)F
- CC(F)C1=C(F)CC1: activation energy 1.93 ± 0.03 eV; ΔE +0.34 ± 0.02 eV
- C=CC(=C)C(=C)F.F: activation energy 2.57 ± 0.02 eV; ΔE +0.64 ± 0.02 eV
- C=C(F)[C@@]1(C)C[C@@H]1F: activation energy 3.23 ± 0.09 eV; ΔE +0.49 ± 0.02 eV
- C=C=C(C)F.C=CF: activation energy 3.35 ± 0.02 eV; ΔE +1.91 ± 0.02 eV
- C=C1[C@@H](F)C[C@]1(C)F: activation energy 4.55 ± 0.03 eV; ΔE +0.26 ± 0.02 eV

Reactions of CC(C)[C@]1(Cl)C[C@H](C)C1
- CC(C)=C1CC(C)C1.Cl: activation energy 2.20 ± 0.03 eV; ΔE +0.88 ± 0.03 eV
- CC1C=C(C(C)C)C1.Cl: activation energy 2.23 ± 0.03 eV; ΔE +1.13 ± 0.03 eV
- C=C(Cl)C(C)C.C=CC: activation energy 2.90 ± 0.09 eV; ΔE +1.04 ± 0.03 eV

Reactions of C/C=C(\CNC=O)OC
- C=C(OC)C(C)OC=N: activation energy 2.49 ± 0.03 eV; ΔE +0.62 ± 0.03 eV
- C=CC1(OC)CNCO1: activation energy 2.81 ± 0.03 eV; ΔE +0.75 ± 0.03 eV
- CO[C@@H]1CNC(=O)[C@@H]1C: activation energy 3.24 ± 0.03 eV; ΔE -0.74 ± 0.03 eV
- C=C(CC)OC.N=C=O: activation energy 3.25 ± 0.03 eV; ΔE +0.25 ± 0.03 eV
- C=CC(=C)OC.NC=O: activation energy 3.28 ± 0.03 eV; ΔE +0.74 ± 0.03 eV

Reactions of C=NCC#CCO
- C#N.C=C=CCO: activation energy 1.84 ± 0.02 eV; ΔE -0.06 ± 0.02 eV
- C1#CCOCNC1: activation energy 2.53 ± 0.02 eV; ΔE +0.46 ± 0.02 eV
- CN1CC1=C=CO: activation energy 2.59 ± 0.02 eV; ΔE +0.76 ± 0.02 eV
- OCC1=CC=NC1: activation energy 2.84 ± 0.02 eV; ΔE -1.84 ± 0.02 eV
- C=C=C=CN=C.O: activation energy 3.00 ± 0.02 eV; ΔE +0.61 ± 0.02 eV
- C#CCN=C.C=O: activation energy 3.65 ± 0.02 eV; ΔE +0.80 ± 0.02 eV